Lowest calculated barriers found (gas phase, electronic energies; relative to separate molecules; machine-learned potential)

reaction, reaction energy, barrier (kcal/mol)
Br.CC#C/C=C/C#N >> CC#C/C=C/C(=N)Br  -6.8 ± 0.6  29.9 ± 0.6
Br.CC#C/C=C/C#N >> CC=C=CC(Br)C#N  -9.8 ± 0.6  31.0 ± 0.6
Br.CC#C/C=C/C#N >> CC(Br)=C=CCC#N  -13.7 ± 0.6  33.0 ± 0.6
Br.CC#C/C=C/C#N >> C/C=C(Br)\C=C\C#N  -30.0 ± 0.6  37.5 ± 2.1
Br.CC#C/C=C/C#N >> C/C(Br)=C\C=C\C#N  -31.9 ± 0.6  41.0 ± 0.6
Br.CC#C/C=C/C#N >> CC#CCC(Br)C#N  -12.2 ± 0.6  47.0 ± 2.1